Calculated reactions (gas phase, electronic energies; relative to separate molecules; closed-shell steps only; from a machine-learned potential)

From C=C1CC=C1OC(=O)F
  C=C=C(C=C)OC(=O)F   Ea = 177 ± 3 kJ/mol
  C=C1CC(C(=O)F)C1=O   Ea = 264 ± 3 kJ/mol
  O=C(F)C[C@]12C[C@H]1C2=O   Ea = 278 ± 3 kJ/mol
  C=C(CC=C=O)C(=O)F   Ea = 358 ± 3 kJ/mol
  CC1=CC=C1OC(=O)F   Ea = 362 ± 3 kJ/mol

* * *

From C#CCSC#N.CNNC=N
  CN/N=C\N/C=C/CSC#N   Ea = 178 ± 3 kJ/mol
  C#CCSC(=N)N(C=N)NC   Ea = 239 ± 3 kJ/mol

* * *

From C#CSCCC.NCC1=CCS1
  C=C(SCCC)C1(CN)C=CS1   Ea = 174 ± 4 kJ/mol
  CCCS[C]CNCC1=CCS1   Ea = 246 ± 9 kJ/mol

* * *

From C=COC(/C=C/COC)OC(F)(F)F
  COCC(/C=C/OC(F)(F)F)CC=O   Ea = 176 ± 4 kJ/mol
  C=CCC(OC=C)OC(F)(F)F.C=O   Ea = 213 ± 4 kJ/mol